Computed reactions, easiest found (gas phase, electronic energies; reactants and products apart; closed-shell steps only; from a machine-learned potential)

Reactions of CC#CC(C)(CC)P(N)S

| product | barrier (kcal/mol) | reaction energy (kcal/mol) |
|---|---|---|
| CC#CC(C)(CC)P([NH3+])[S-] | 28.2 ± 0.7 | +11.1 ± 0.7 |
| CC=C=C(C)CC.N=PS | 41.3 ± 0.7 | +26.7 ± 0.7 |
| CC#CC(C)CC.NP=S | 54.9 ± 0.7 | +5.7 ± 0.7 |

* * *

Reactions of C/C=C(\C)CS[C@@H](C)[C@H](C)O

| product | barrier (kcal/mol) | reaction energy (kcal/mol) |
|---|---|---|
| C=C(C)CC.CC(=S)C(C)O | 39.7 ± 0.8 | +18.7 ± 0.8 |
| C.C/C=C(\C)CSC(C)C=O | 91.5 ± 0.8 | +13.1 ± 0.8 |
| C/C=C(\C)CSCC.C=CO | 107.5 ± 0.8 | +25.3 ± 0.8 |

* * *

Reactions of C/C=C/C(O)/C(N)=C/F

| product | barrier (kcal/mol) | reaction energy (kcal/mol) |
|---|---|---|
| C[C@@H]1C[C@H](O)C(=N)[C@@H]1F | 65.6 ± 2.1 | -19.9 ± 0.6 |
| C[C@@H]1[C@H]2[C@H](O)[C@@]2(N)[C@@H]1F | 71.1 ± 2.1 | +13.1 ± 0.6 |
| C[C@@H]1CC(O)=C(N)[C@H]1F | 75.5 ± 0.6 | -24.8 ± 0.6 |
| CC1=C[C@@H](O)[C@@]1(N)CF | 78.3 ± 2.1 | +6.2 ± 0.6 |
| CC/C=C/O.NC#CF | 90.8 ± 0.7 | +61.3 ± 0.6 |

* * *

Reactions of C=C=NC(=O)Br.CCC(O)N=O

| product | barrier (kcal/mol) | reaction energy (kcal/mol) |
|---|---|---|
| C=C(CCC(O)N=O)/N=C(\O)Br | 50.7 ± 0.8 | -22.0 ± 0.8 |
| O=C=N[C@@H](CBr)CC[C@H](O)N=O | 55.2 ± 0.9 | -41.2 ± 0.8 |

* * *

Reactions of CCNSCO.NC1=C(N)NC1

| product | barrier (kcal/mol) | reaction energy (kcal/mol) |
|---|---|---|
| CCNSCO.NC1=NCC1N | 32.8 ± 0.8 | -13.3 ± 0.9 |

* * *

Reactions of C=C1[C@@H](C)CCC[C@@H]1C

| product | barrier (kcal/mol) | reaction energy (kcal/mol) |
|---|---|---|
| C=CCC(C)/C(C)=C\C | 68.6 ± 0.4 | +21.2 ± 0.4 |
| C=CCC(C)/C(C)=C/C | 68.7 ± 0.4 | +21.0 ± 0.4 |

* * *

Reactions of C/N=C\OCC1CN=N1

| product | barrier (kcal/mol) | reaction energy (kcal/mol) |
|---|---|---|
| C=N/N=C/CO/C=N\C | 34.8 ± 0.6 | -9.4 ± 0.6 |
| C=CCO/C=N\C.N#N | 35.4 ± 2.1 | -57.0 ± 0.6 |
| C=N/N=C\CO/C=N\C | 37.8 ± 0.6 | -8.2 ± 0.6 |
| CN1COCC2C=NN21 | 64.5 ± 0.6 | +14.5 ± 0.6 |
| C/N=C\O.C=C1CN=N1 | 73.5 ± 0.6 | +14.0 ± 0.6 |

* * *

Reactions of CCOCN=S.COC(N)=C=O

| product | barrier (kcal/mol) | reaction energy (kcal/mol) |
|---|---|---|
| CCOCN([S-])C(=O)C(=[NH2+])OC | -0.4 ± 2.2 | -33.6 ± 2.2 |